Calculated barriers for different R in [R]C=C=C with isoprene ([4+2] cycloaddition) (electronic energies, gas phase; relative to separate molecules; lowest routes found; ±0.5 kcal/mol)

R = 2-hydroxyethyl: C=C=CCCO.C=CC(=C)C → C=C1CC=C(C)CC1CCO

| R | barrier (kcal/mol) | reaction energy (kcal/mol) |
|---|---|---|
| 2-hydroxyethyl | 31 | -54 |
| methoxymethyl | 25 | -56 |
| carbamoyl | 21 | -54 |
| isopropyl | 25 | -55 |
| carboxymethyl | 25 | -57 |
| dihydroxyboryl | 22 | -50 |
| carboxy | 20 | -55 |
| methoxy | 22 | -57 |
| propynyl | 21 | -55 |
| acetyl | 23 | -53 |
| hydroxymethyl | 24 | -56 |